Computed activation energies (gas phase, no zero-point energy; closed-shell steps only)

CC[C@@H](CF)[C@@H](CC)SC
  CC/C=C(\CC)CF.CS   Ea = 74 ± 1 kcal/mol  (loss of methanethiol)
  C/C=C/C(CC)CF.CS   Ea = 75 ± 2 kcal/mol  (loss of methanethiol)


CCCC(N)(CC)OCl
  CCCOC(N)(Cl)CC   Ea = 39 ± 1 kcal/mol
  CCCC(=N)CC.OCl   Ea = 40 ± 1 kcal/mol
  CCCC(N)(Cl)OCC   Ea = 40 ± 1 kcal/mol
  CC/C=C(/N)CC.OCl   Ea = 41 ± 1 kcal/mol
  C/C=C(/N)CCC.OCl   Ea = 41 ± 1 kcal/mol
  CCC(=O)C(Cl)CC.N   Ea = 80 ± 1 kcal/mol  (loss of ammonia)
  CC.CCCC(=N)OCl   Ea = 103 ± 1 kcal/mol  (loss of ethane)


C[C@@H]1CC[C@H](C)[C@@](C)(O)[SiH2]1
  C=C1[SiH2][C@H](C)CC[C@@H]1C.O   Ea = 70 ± 1 kcal/mol  (loss of water)
  C.C[C@@H]1CC[C@H](C)C(=O)[SiH2]1   Ea = 86 ± 2 kcal/mol  (loss of methane)
  CCCCC(C)[SiH2]C(C)=O   Ea = 93 ± 1 kcal/mol


NCSCC(O)CCO
  C=N.OCCC(O)CS   Ea = 50 ± 1 kcal/mol
  NCS/C=C/CCO.O   Ea = 70 ± 1 kcal/mol  (loss of water)
  C=CC(O)CSCN.O   Ea = 72 ± 1 kcal/mol  (loss of water)
  C=C(O)CCO.NCS   Ea = 83 ± 1 kcal/mol
  CSCN.O=CCCO   Ea = 91 ± 1 kcal/mol
  C=O.CC(O)CSCN   Ea = 94 ± 1 kcal/mol  (loss of formaldehyde)